Computed barriers for different R in [R]C=O with fluoride (addition) (gas phase, electronic energies; relative to the pair in contact; lowest routes found; machine-learned potential, ±0.5 kcal/mol)

R = trifluoromethyl: O=CC(F)(F)F.[F-] → [O-]C(F)C(F)(F)F

barrier, kcal/mol
O=CC(F)(F)F.[F-] → [O-]C(F)C(F)(F)F: 3.6
C#CC=O.[F-] → C#CC([O-])F: 3.8
O=Cc1ccccc1.[F-] → [O-]C(F)c1ccccc1: 5.6
O=Cc1ccc(F)cc1.[F-] → [O-]C(F)c1ccc(F)cc1: 5.8
CSC=O.[F-] → CSC([O-])F: 7.6